Isomers by computed energy, kcal/mol (gas phase, electronic energies; best shapes found; ±0.6 kcal/mol)

C/N=N/SC=S  0.0
C=NNSC=S  1.7
S=CC/N=[NH+]\[S-]  8.7

CC1(C)C=CC=NC1  0.0
C=N/C=C\C=C(C)C  16.9
CC(C)=CC1C=NC1  27.8
C/N=C\C=C=C(C)C  31.8
C=NC1C=CC1(C)C  32.6

C=C/N=C\C#CC=S  0.0
C=CN=C=C=CC=S  3.4
C=CN=C=C=C=CS  13.2
SC=C=C=C1CC=N1  15.0
S/C=C1\C#CN=CC1  26.7
C=C[N+]#CC=C=C[S-]  32.3
SC1CC=NC2=C=C21  42.6

CC1=N[C@@H](C)N[C@H]1O  0.0
CC(=C/O)/N=C(\C)N  6.1
C=C(C=O)NC(C)N  10.4
C/C(C=O)=N/C(C)N  16.0

C#CC[CH+]c1ccccc1  0.0
C#CC1CC12C=C[CH+]C=C2  4.9
C#CCC1[C+]2C=CC1C=C2  73.0
C#CC[CH+][C@@]12C=C[C@H]3[C@@H]1[C@H]32  76.6

BN1CCC(C)C1  0.0
BN(/C=C/C)CC  12.4
[BH3-]/[N+](=C\C=C)CC  40.2

CC1=CC(C(C)C)=NC1  0.0
C=NC(C#CC)C(C)C  41.8
C=C=C1C(C(C)C)N1C  66.0

CC1=[NH+][C@@H](C)[C@@H](O)O1  0.0
CC(=O)/[NH+]=C(\C)CO  14.0
C=C(CO)/[NH+]=C(/C)O  14.5
CC(=[OH+])/N=C(\C)CO  28.0
C=C(CO)[NH2+]C(C)=O  33.5

CC[C@@]1(S)SC(O)=C[C@H]1F  0.0
CC[C@@]1(S)SC(O)=C[C@@H]1F  0.5
CCC(S)(S)C(F)C=C=O  11.2
CCC(S)(S)C(F)C#CO  44.5

CCC(CS)C(=O)COC  0.0
CC[C@@H]1CS[C@]1(O)COC  3.4
CC/C(CS)=C(/O)COC  6.2